Isomers by computed energy, kJ/mol (electronic energies, gas phase; best shapes found; from a machine-learned potential, ±2 kJ/mol)

| isomer | energy |
|---|---|
| CC(=N)/C=C(/C)C(O)Cl | 0 |
| C/C(N)=C/C(C)=C(/O)Cl | 20 |
| C=C([NH3+])[CH-]/C(C)=C(/O)Cl | 255 |

| isomer | energy |
|---|---|
| CC(C)C(O)(Cl)C(=N)N | 0 |
| CC(C)C(=O)C(N)(N)Cl | 1 |
| CC(C)C(N)(O)C(=N)Cl | 37 |
| CC(C)[C@]1(O)N[C@]1(N)Cl | 93 |

| isomer | energy |
|---|---|
| COC(C)/C=C/C=S | 0 |
| COCC/C=C/C=S | 1 |
| COC(C)/C=C\C=S | 4 |
| COCC/C=C\C=S | 9 |
| CO[C@H]1C[C@@H]1/C=C\S | 50 |

| isomer | energy |
|---|---|
| CCSC1=CNCN1 | 0 |
| C=NC(C=N)SCC | 32 |
| CCSC1=C[N-]C[NH2+]1 | 107 |
| CCSC1[C]NCN1 | 113 |
| CCSC1=C[NH2+]C[N-]1 | 120 |